[1,3] hydrogen shift, calculated reaction energy (gas phase, electronic energies; closed-shell steps only; from a machine-learned potential)

(reaction energy; kJ/mol)
CCSC(Cl)/C(O)=N\C → CCSC(Cl)C(=O)NC: -64 ± 3
C=C(/C(N)=N\CCC)C(C)C → C=C(C(=N)NCCC)C(C)C: -8 ± 3
N/C=N/O → N=CNO: +25 ± 1
NNCCN=S → NNC/C=N/S: -68 ± 9
C=C1N[C@@H](C)S[C@@H]1SC → CS[C@H]1S[C@H](C)N=C1C: -46 ± 3
O=N[C@@H](O)[C@@H]1NC1=S → O=N[C@@H](O)[C@@H]1N=C1S: +12 ± 2
C=C(N)C1=C(OC)C1Br → COC1=C(C(C)=N)C1Br: -14 ± 3
C#C/N=C(/C)S → C#CNC(=C)S: +52 ± 2
N/C=C/C1SCCC1=O → N/C=C/C1SCC=C1O: +44 ± 3
C=CC/C(=C/N)CC → C/C=C/C(=C/N)CC: -28 ± 2